Calculated reactions, lowest barriers found (gas phase, electronic energies; reactants and products apart; from a machine-learned potential)

reaction, barrier, reaction energy (kcal/mol)
C/N=C1/CC=CNC1>>C/N=C1\[CH-][NH+]=CCC1,47 ± 1,16 ± 1
C/N=C1/CC=CNC1>>CNC1=CC=CNC1,63 ± 1,-3 ± 1
BOC1OCC1=C=CC>>B=O.C/C=C\C1=COC1,38 ± 1,-15 ± 1
BOC1OCC1=C=CC>>CCC1=C2COC2OB1,44 ± 1,-26 ± 1
BOC1OCC1=C=CC>>BOC=O.C=C=C=CC,64 ± 1,4 ± 1
BOC1OCC1=C=CC>>BOC(C#CC=C)OC,70 ± 2,1 ± 1
CC(=N)C1CC1=S>>CC#N.SC1=CC1,49 ± 1,24 ± 1
CC(=N)C1CC1=S>>C=C(N)C1CC1=S,68 ± 1,5 ± 1
CC(=N)C1CC1=S>>CC#N.S=C1CC1,89 ± 1,8 ± 1
CC(=N)C1CC1=S>>C.N#CC1CC1=S,101 ± 1,9 ± 1
C1=NC23C=[PH]2N3S1.C1C2=P13OC23>>C1P2O[C@@H]3[C@@H]4PN5S[C@@H](N=C45)[C@@]132,7 ± 1,-54 ± 1